Computed reactions and their energies (electronic energies, gas phase; reactants and products apart; closed-shell steps only; machine-learned potential)

Start: CC#CC[SiH2]N(C)C
  C=C=C=C.CN(C)[SiH3]   energy change +191 ± 2 kJ/mol

* * *

Start: C=CC(CC#N)S/C=C/C#N
  N#CC/C=C/CC(C#N)C=S   energy change +6 ± 3 kJ/mol  ([3,3] sigmatropic shift)
  C=C/C=C/C#N.N#CCC=S   energy change +86 ± 3 kJ/mol
  C=C=NC/C=C/S/C=C/C#N   energy change +124 ± 3 kJ/mol  ([3,3] sigmatropic shift)

* * *

Start: C=CC(S/C=C/N)[Si](C)(C)C
  C[Si](C)(C)/C=C/CC(N)C=S   energy change +15 ± 3 kJ/mol  ([3,3] sigmatropic shift)
  C=C=C[Si](C)(C)C.NCC=S   energy change +149 ± 3 kJ/mol
  C/C=C\S/C=C/N.C=[Si](C)C   energy change +219 ± 3 kJ/mol
  C=CC(S/[C-]=C/[NH3+])[Si](C)(C)C   energy change +246 ± 3 kJ/mol  ([1,3] hydrogen shift)

* * *

Start: C=CC(CC)S/C=C/c1ccc(N)cc1
  CC/C=C/CC(C=S)c1ccc(N)cc1   energy change +5 ± 4 kJ/mol  ([3,3] sigmatropic shift)

* * *

Start: C=CSC(C=C)C(C)=O
  CC(=O)/C=C\CCC=S   energy change -22 ± 3 kJ/mol  ([3,3] sigmatropic shift)
  C/C=C/C(C)=O.C=C=S   energy change +69 ± 3 kJ/mol
  C=C=CC(C)=O.CC=S   energy change +114 ± 3 kJ/mol
  C=CC1SCCOC1=C   energy change +13 ± 3 kJ/mol

* * *

Start: C=C1CC(S)NCC1=O
  C=C1CC([S-])[NH2+]CC1=O   energy change +87 ± 3 kJ/mol  ([1,3] hydrogen shift)
  C=C1C=CNCC1=O.S   energy change +46 ± 3 kJ/mol  (loss of hydrogen sulfide)
  C=C1C[C@@H]2NC[C@@]1(O)S2   energy change +3 ± 3 kJ/mol
  C=C(C)C(=O)CNC=S   energy change -16 ± 3 kJ/mol

* * *

Start: OCNF
  F.NC=O   energy change -237 ± 1 kJ/mol  (loss of hydrogen fluoride)
  C=O.NF   energy change +91 ± 1 kJ/mol  (loss of formaldehyde)
  F.N=CO   energy change -192 ± 1 kJ/mol  (loss of hydrogen fluoride)
  C=NF.O   energy change +27 ± 1 kJ/mol  (loss of water)
  O=CNF.[H][H]   energy change +105 ± 1 kJ/mol  (loss of hydrogen)

* * *

Start: CB1CCOCC1O
  C[BH-]1CC=[O+]CC1O   energy change +96 ± 2 kJ/mol  (hydrogen shift)
  C=COCCB(C)O   energy change -136 ± 2 kJ/mol
  CBCCO/C=C\O   energy change +94 ± 2 kJ/mol
  C[B-]1(O)CC[O+]2CC21   energy change +96 ± 2 kJ/mol
  C=C(O)B(C)CCO   energy change +1 ± 2 kJ/mol
  C=BCCOCCO   energy change +172 ± 2 kJ/mol
  C/B=C/COCCO   energy change +168 ± 2 kJ/mol

* * *

Start: C=CCS/C=C/SC
  C=CCC(C=S)SC   energy change -9 ± 2 kJ/mol  ([3,3] sigmatropic shift)
  C=CC.CSC=C=S   energy change +99 ± 2 kJ/mol  (loss of propene)
  C=C=C.CSCC=S   energy change +140 ± 2 kJ/mol
  CSC1CC=CSC1   energy change -93 ± 2 kJ/mol

* * *

Start: C=C(CO)CP
  CC1(CO)CP1   energy change -25 ± 2 kJ/mol
  CC1(CP)CO1   energy change +29 ± 2 kJ/mol
  C=C1COPC1.[H][H]   energy change +33 ± 2 kJ/mol  (loss of hydrogen)
  C/C(=C/O)CP   energy change -21 ± 2 kJ/mol  ([1,3] hydrogen shift)
  C=C(C)COP   energy change -28 ± 2 kJ/mol

* * *

Start: CC#CC(C)(C)[SiH2]CC
  CC=C=C(C)C.CC=[SiH2]   energy change +209 ± 3 kJ/mol

* * *

Start: CSC=C=S.Cl/C=C\CCl
  CS/C=C\SC(Cl)/C=C/Cl   energy change -96 ± 3 kJ/mol  (addition)
  CSC#CSC(Cl)CCCl   energy change -62 ± 3 kJ/mol  (addition)